Calculated reactions, lowest barriers found (electronic energies, gas phase; products in contact)

Reactions of C/[S+]=C/O

| product | reaction energy (kJ/mol) | barrier (kJ/mol) |
|---|---|---|
| C[SH+]C=O | 58 ± 1 | 195 ± 1 |
| C.OC#[S+] | 97 ± 1 | 363 ± 8 |